Calculated start, saddle point and product (electronic energies, gas phase; machine-learned potential, ±0.03 eV)

C=CC[C@@H]1C(=O)N[C@H]1CN → C=CC/C=C/CN.N=C=O (retro-[2+2] cycloaddition)

Reactant (Å):
O 0.324 3.076 -1.646
C 0.562 2.050 -1.068
N 1.685 1.268 -0.985
C 1.065 0.223 -0.164
C -0.232 1.067 -0.191
C 1.705 0.024 1.191
N 0.842 -0.826 2.006
C -1.441 0.448 -0.872
C -1.992 -0.704 -0.093
C -2.116 -1.940 -0.576
H 2.570 1.327 -1.459
H 0.958 -0.730 -0.689
H -0.487 1.468 0.790
H 2.722 -0.368 1.056
H 1.792 0.997 1.675
H 0.717 -1.729 1.567
H 1.260 -0.994 2.910
H -1.165 0.115 -1.876
H -2.199 1.226 -0.991
H -2.278 -0.501 0.932
H -1.831 -2.174 -1.594
H -2.516 -2.742 0.025

Transition state (Å), 2.34 eV above it:
O 0.774 2.927 -0.421
C 0.753 1.804 -0.874
N 1.432 1.112 -1.770
C 0.836 -0.056 0.135
C -0.315 0.717 -0.112
C 1.702 0.224 1.326
N 0.979 -0.171 2.538
C -1.369 0.180 -1.062
C -2.145 -0.937 -0.431
C -2.175 -2.179 -0.911
H 2.109 1.741 -2.213
H 1.071 -0.888 -0.513
H -0.682 1.277 0.739
H 2.673 -0.258 1.202
H 1.859 1.304 1.373
H 0.998 -1.174 2.656
H 1.427 0.232 3.349
H -0.878 -0.167 -1.970
H -2.038 0.998 -1.336
H -2.688 -0.703 0.479
H -1.644 -2.441 -1.817
H -2.738 -2.960 -0.420

Product (Å), at 0.49 eV:
O 1.417 3.160 -0.681
C 1.377 2.492 -1.631
N 1.300 1.677 -2.533
C 0.867 -0.013 0.479
C -0.458 0.100 0.413
C 1.701 0.315 1.682
N 0.887 0.610 2.855
C -1.266 -0.242 -0.805
C -2.227 -1.365 -0.545
C -2.257 -2.501 -1.238
H 1.494 1.921 -3.487
H 1.413 -0.364 -0.391
H -0.996 0.461 1.283
H 2.410 -0.508 1.838
H 2.303 1.200 1.464
H 0.397 -0.223 3.156
H 1.476 0.900 3.622
H -0.604 -0.501 -1.632
H -1.834 0.643 -1.111
H -2.926 -1.221 0.273
H -1.567 -2.673 -2.055
H -2.963 -3.285 -1.009

Bond lengths, start to saddle to product (Å; atoms in order): C2–C5 1.54, 1.70, 3.64; N3–C4 1.47, 2.31, 3.48